Lowest calculated barriers found (gas phase, electronic energies; products apart; ±3 kJ/mol)

C/C=N\O[C@@H](C)N1CO[C@@H]1C
→ C/C=N\OC(C)/N=C\C.C=O: energy change 35 kJ/mol   barrier 168 kJ/mol
→ C=NC(C)O/N=C\C.CC=O: energy change 4 kJ/mol   barrier 180 kJ/mol
→ C[C]NO[C@@H](C)N1CO[C@@H]1C: energy change 172 kJ/mol   barrier 324 kJ/mol